Loss of chloride: 4 computed examples (gas phase, electronic energies; relative to separate molecules; products in contact; closed-shell steps only; machine-learned potential)

barrier, reaction energy in kcal/mol
- C[C@@H](Cl)[C@H](P)N(C)C → C[C@H]1[C@H](P)[N+]1(C)C.[Cl-]: 39.1 ± 0.6, 33.9 ± 0.6
- CCCC(Cl)(CC)NC → C/C=C(/CCC)[NH2+]C.[Cl-]: 77.2 ± 0.6, 12.8 ± 0.6
- C[C@@H](Cl)[C@H](P)N(C)C → C=CC(P)[NH+](C)C.[Cl-]: 52.8 ± 0.6, 7.5 ± 0.6
- COC(O)(Cl)Cl.S=NC1OCO1 → COC(=O)Cl.S=[NH+]C1OCO1.[Cl-]: 13.8 ± 2.2, -11.5 ± 2.2